Isomers by computed energy, kJ/mol (gas phase, no zero-point energy; best shapes found; ±2 kJ/mol)

isomer,energy
CC(/C=C/N)N(C)C,0
C/C(=C/N(C)C)CN,12
C=C(CN)CN(C)C,16
C=CC(CN)N(C)C,25
CN(C)C/C=C\CN,27
CN(C)[C@H]1C[C@H]1CN,42
CN(C)C1C[C-]1C[NH3+],344

isomer,energy
C=NSCOC(=O)C#N,0
N#CC12OCSN1CO2,64
N=C=C1OCN1SC=O,214

isomer,energy
CC(=O)OC(C)C=S,0
CC(=O)O[C@H]1C[C@H]1S,51
CC(=O)S[C@@H]1C[C@@H]1O,59
C=C(O)O[C@H]1C[C@H]1S,152

isomer,energy
CC1(CF)CCSO1,0
C=CC(C)(F)COS,84
C=CC(C)(CF)OS,92